Calculated reaction energies (gas phase, electronic energies; reactants and products apart; machine-learned potential, ±0.02 eV)

From C#[N+][O-].CS(=O)CN
* CS(=O)CN/C=N\O, energy change -1.41 eV
* CSO/C=N\OCN, energy change -1.25 eV
* C#N.CS(=O)(=O)CN, energy change -2.76 eV
* C#N.CS(=O)C[NH2+][O-], energy change 0.36 eV

From C#[N+][O-].Cc1ccc(CN)cc1
* Cc1ccc(CN/C=N\O)cc1, energy change -1.47 eV